Calculated relative energies of isomers, kcal/mol (electronic energies, gas phase; best shapes found; machine-learned potential, ±0.6 kcal/mol)

O=C/C(F)=C1\CN1  0.0
O=C/C(F)=C1/CN1  1.2
FC1=COC12CN2  22.4

[O-][N+]#C[C@H]1C[C@@H](Br)[C@]1(Cl)CF  0.0
CC(Br)C(=C=C(Cl)N=O)CF  19.9
C[C@@H](Br)[C@]1(Cl)C/C1=C(\F)N=O  22.2
C[C@]1(Br)C(=C=NO)[C@@]1(Cl)CF  24.8
C[C@@H](Br)[C@@](Cl)(C#CN=O)CF  31.4

CC(C)NC(N)S  0.0
CC(C)[NH2+]C(N)[S-]  12.6
CC(C)NC([NH3+])[S-]  17.4

CC1=NCC(C)C1=N  0.0
CC1=C(N)C(C)C=N1  5.1
CC1=CN=C(C)C1N  7.7
CC1=NC=CC1(C)N  8.0
CC1=N[C@@H]2C[C@@H]2[C@H]1N  16.6
CC/C=N\C(C)=C=N  36.1